Lowest calculated barriers found (electronic energies, gas phase; products apart, ions in contact; machine-learned potential)

Start: CO/C([SiH3])=C1/C=CNC1(C)S

| product | barrier (kJ/mol) | reaction energy (kJ/mol) | kind |
|---|---|---|---|
| CO/C([SiH3])=C1/C=CN=C1C.S | 135 ± 9 | +45 ± 3 | loss of hydrogen sulfide |
| CO/C([SiH3])=C1/CC=[NH+]C1(C)[S-] | 156 ± 3 | +93 ± 3 | [1,4] hydrogen shift |
| C/[O+]=C(\[SiH3])C1=CCNC1(C)[S-] | 215 ± 9 | +187 ± 9 | [1,4] hydrogen shift |

Start: CC(CN)/C(CC#N)=C(/N)Cl

| product | barrier (kJ/mol) | reaction energy (kJ/mol) | kind |
|---|---|---|---|
| CC(CN)C(=C=N)CC#N.Cl | 178 ± 3 | +101 ± 3 | loss of hydrogen chloride |
| CC(C[NH3+])C(=C=N)CC#N.[Cl-] | 190 ± 3 | +30 ± 3 | loss of chloride |
| C/C=C(/CC#N)C(N)Cl.C=N | 237 ± 3 | +106 ± 3 |  |
| C[C@H](CN)[C@]1(C(=N)Cl)CC1=N | 253 ± 3 | +142 ± 3 |  |
| CC(CN)C1=C(Cl)NC(=N)C1 | 287 ± 3 | -15 ± 3 |  |

Start: CC(C)=C(N)/C(N)=C/Br

| product | barrier (kJ/mol) | reaction energy (kJ/mol) | kind |
|---|---|---|---|
| CC1(C)C(N)=C(N)C1Br | 146 ± 3 | +14 ± 3 | ring closure (ring of 4) |
| C=C(C)/C(N)=C(/N)CBr | 148 ± 3 | +4 ± 3 | [1,5] hydrogen shift |
| CC(C)C(=[NH2+])/C([NH-])=C/Br | 206 ± 3 | +107 ± 3 | [1,4] hydrogen shift |
| CC(C)=C=N.[NH3+]/[C-]=C\Br | 349 ± 3 | +364 ± 3 |  |